Calculated reactions, lowest barriers found (electronic energies, gas phase; reactants and products apart; machine-learned potential)

product, reaction energy, barrier (kcal/mol)

C=NC(=C)NC(=C)CBr
C=[NH+]C(=C)[N-]C(=C)CBr	+32.2 ± 0.6	45.6 ± 0.6
C=NC(=C)/N=C(/C)CBr	-3.4 ± 0.6	65.6 ± 0.6
C=NC1=NC(CBr)CC1	-23.3 ± 0.6	80.0 ± 0.6


N#CC1OC=C1Br
N#C/C=C(\Br)C=O	-31.3 ± 0.5	24.7 ± 0.5
N#C/C=C(/Br)C=O	-30.6 ± 0.5	28.9 ± 0.5
N#C[C-]1[O+]=CC1Br	+39.9 ± 2.1	61.3 ± 0.5
C#CBr.N#CC=O	+23.4 ± 0.5	68.7 ± 2.1
N#CC1(Br)C=[O+][CH-]1	+49.6 ± 2.1	70.1 ± 0.5
O=C[C@@]1(Br)[C@H]2[C]N21	+59.7 ± 0.5	98.7 ± 0.5


C=C(C)C#C/C(C)=C\N
C=C(C)C=C=C(C)C=N	-0.5 ± 0.7	44.8 ± 0.6
CC1=C=C=C(C)C(N)C1	+38.9 ± 0.6	92.3 ± 2.1


C/C=N/C=N.CPC(C)S
CP[C@@H](C)S[C@@H](C)/N=C\N	-23.0 ± 0.7	14.1 ± 0.7
CP[C@@H](S)C[C@@H](C)/N=C\N	-21.5 ± 0.7	42.8 ± 0.7